Calculated start, saddle point and product (electronic energies, gas phase; ±0.03 eV)

CN1C[C@H]1[C@@](N)(O)N(O)F → CN1C[C@H]1[C@@]([NH3+])([O-])N(O)F ([1,3] hydrogen shift)

Reactant (Å):
C -0.9 0.9 2.4
N -0.2 0.0 1.5
C 1.2 0.5 1.1
C 0.0 0.5 0.2
C -0.1 -0.5 -0.9
N 0.1 -1.9 -0.5
O -1.3 -0.4 -1.5
N 1.0 -0.2 -1.9
O 0.7 0.9 -2.6
F 0.9 -1.3 -2.9
H -2.0 0.7 2.2
H -0.7 0.7 3.4
H -0.7 2.0 2.2
H 1.9 -0.2 1.1
H 1.5 1.5 1.5
H -0.4 1.5 -0.1
H 0.9 -2.3 -0.8
H 0.1 -1.9 0.6
H -1.6 -1.2 -1.9
H -0.3 0.8 -2.7

Transition state (Å), 1.47 eV above it:
C -0.9 0.9 2.4
N -0.2 0.0 1.5
C 1.2 0.5 1.1
C 0.1 0.6 0.2
C -0.1 -0.3 -1.0
N -0.1 -1.8 -0.6
O -1.3 -0.3 -1.6
N 1.1 -0.1 -2.0
O 0.6 0.8 -2.8
F 1.1 -1.3 -2.8
H -2.0 0.8 2.2
H -0.7 0.6 3.4
H -0.6 1.9 2.3
H 1.9 -0.3 1.0
H 1.5 1.4 1.6
H -0.3 1.6 -0.0
H 0.6 -2.3 -1.0
H -0.2 -1.8 0.4
H -1.1 -1.6 -1.2
H -0.4 0.7 -2.9

Product (Å), at 0.71 eV:
C -0.9 0.8 2.4
N -0.2 0.0 1.4
C 1.1 0.5 1.1
C 0.0 0.7 0.1
C -0.2 -0.2 -1.1
N -0.2 -1.7 -0.6
O -1.3 0.0 -1.7
N 1.1 -0.1 -2.0
O 0.7 0.8 -2.9
F 1.1 -1.4 -2.7
H -2.0 0.7 2.3
H -0.6 0.4 3.4
H -0.6 1.9 2.4
H 1.9 -0.3 0.9
H 1.5 1.3 1.6
H -0.4 1.7 0.0
H 0.7 -2.1 -0.8
H -0.3 -1.6 0.4
H -0.9 -2.1 -1.1
H -0.3 0.7 -2.9

Bond lengths, start to saddle to product (Å; atoms in order): O7-H19 0.96, 1.35, 2.28; N6-H19 2.28, 1.23, 1.02


ClC#CC1=NC=CC1 → ClC#CC1=CCC=N1 ([1,5] hydrogen shift)

Reactant (Å):
Cl -0.5 0.4 4.7
C -0.4 0.2 3.0
C -0.4 0.1 1.8
C -0.3 -0.0 0.4
N -1.3 -0.4 -0.3
C -0.8 -0.4 -1.7
C 0.5 -0.1 -1.7
C 0.9 0.2 -0.4
H -1.5 -0.7 -2.4
H 1.1 -0.0 -2.6
H 1.3 1.2 -0.2
H 1.7 -0.5 -0.0

Transition state (Å), 1.29 eV above it:
Cl -0.5 0.0 4.7
C -0.4 -0.0 3.1
C -0.3 -0.1 1.9
C -0.2 -0.1 0.5
N -1.3 -0.2 -0.3
C -0.9 -0.2 -1.6
C 0.5 -0.1 -1.7
C 1.0 -0.0 -0.3
H -1.6 -0.2 -2.4
H 1.2 -0.1 -2.5
H 0.8 1.0 -1.0
H 2.0 0.0 0.1

Product (Å), at 0.02 eV:
Cl -0.5 -0.6 4.8
C -0.4 -0.4 3.1
C -0.3 -0.3 2.0
C -0.1 -0.1 0.5
N -1.3 -0.1 -0.3
C -0.9 0.1 -1.5
C 0.6 0.3 -1.6
C 1.0 0.1 -0.2
H -1.6 0.1 -2.3
H 1.0 -0.5 -2.2
H 0.8 1.2 -2.0
H 2.0 0.2 0.2

Changing bonds at start, saddle and product (Å; atoms numbered as listed): C8-H11 1.09, 1.30, 2.17; C7-H11 2.17, 1.30, 1.09


NSC(=C=S)C1=CCC1 → C=CC(=C)C(=C=S)SN (ring opening)

Reactant (Å):
N 0.3 2.7 1.1
S 0.5 1.3 2.1
C 0.9 0.1 0.8
C 2.2 -0.2 0.8
S 3.7 -0.5 0.8
C -0.1 -0.5 -0.1
C -1.4 -0.3 -0.2
C -1.5 -1.3 -1.3
C 0.0 -1.4 -1.2
H 1.0 3.4 1.4
H -0.6 3.1 1.1
H -2.2 0.2 0.4
H -2.1 -2.2 -1.1
H -1.9 -0.9 -2.3
H 0.6 -1.1 -2.1
H 0.4 -2.4 -1.0

Transition state (Å), 1.54 eV above it:
N 0.1 2.7 0.7
S 0.5 1.5 1.8
C 1.0 0.1 0.8
C 2.3 -0.1 0.8
S 3.8 -0.3 0.8
C 0.0 -0.6 0.1
C -1.4 -0.6 0.1
C -1.8 -1.1 -1.2
C 0.3 -1.5 -1.0
H 0.7 3.5 0.8
H -0.8 2.9 0.7
H -2.0 -0.5 1.0
H -2.7 -1.7 -1.3
H -1.5 -0.5 -2.0
H 1.1 -1.3 -1.7
H -0.0 -2.5 -1.0

Product (Å), at -0.21 eV:
N -0.0 2.5 0.3
S 0.3 1.5 1.6
C 1.0 0.1 0.7
C 2.3 -0.1 1.0
S 3.8 -0.3 1.3
C 0.2 -0.8 -0.1
C -1.2 -0.8 0.2
C -2.2 -0.8 -0.8
C 0.7 -1.4 -1.2
H 0.5 3.4 0.4
H -1.0 2.7 0.2
H -1.5 -0.9 1.2
H -3.2 -0.9 -0.5
H -1.9 -0.7 -1.8
H 1.8 -1.3 -1.4
H 0.1 -2.1 -1.8

Changing bonds at start, saddle and product (Å; atoms numbered as listed): C8-C9 1.56, 2.14, 3.03